Computed reactions, easiest found (gas phase, electronic energies; reactants and products apart; closed-shell steps only; from a machine-learned potential)

CBCC(=C=O)CN

| product | reaction energy (eV) | barrier (eV) |
|---|---|---|
| C=N.C[BH-]1CC1C#[O+] | +0.99 ± 0.02 | 2.58 ± 0.02 |
| CBCC1CNC1=O | -0.68 ± 0.02 | 2.89 ± 0.02 |
| C=N.CBCC=C=O | +0.99 ± 0.02 | 2.94 ± 0.03 |
| C[BH-]1CC2(C=O)C[NH+]12 | +0.09 ± 0.02 | 2.94 ± 0.09 |
| CB1CC(CN)=CO1 | -2.20 ± 0.02 | 3.31 ± 0.02 |

* * *

C=C1CCC(C)(Br)C1

| product | reaction energy (eV) | barrier (eV) |
|---|---|---|
| Br.C=C1CC=C(C)C1 | +0.89 ± 0.03 | 2.10 ± 0.02 |
| Br.C=C1CCC(=C)C1 | +1.07 ± 0.03 | 2.27 ± 0.02 |
| C=C1CC[C@@H](C)[C@H]1Br | +0.09 ± 0.02 | 2.53 ± 0.02 |
| C=C1CCC(CBr)C1 | +0.16 ± 0.02 | 2.81 ± 0.02 |
| C=C(C)CCC(=C)Br | +0.84 ± 0.02 | 3.13 ± 0.03 |
| C[C@]12CC[C@](Br)(C1)C2 | +0.37 ± 0.02 | 4.18 ± 0.03 |

* * *

CCN1CC(N)C1=C=O

| product | reaction energy (eV) | barrier (eV) |
|---|---|---|
| CCN(C#C[O-])CC=[NH2+] | +1.26 ± 0.09 | 1.95 ± 0.09 |
| CC/N=C1\C(=O)CC1N | -0.94 ± 0.03 | 2.01 ± 0.09 |
| CCN(C#CO)CC=N | +0.90 ± 0.03 | 2.06 ± 0.03 |
| C/C=N/CC(N)C#CO | +0.35 ± 0.03 | 2.52 ± 0.03 |

* * *

S=C=C(Cl)C1CC=C=N1

| product | reaction energy (eV) | barrier (eV) |
|---|---|---|
| N#CC1CC=C(Cl)C1=S | -4.25 ± 0.09 | 0.24 ± 0.09 |
| N#C[C@@H]1C[C@@H]1C(Cl)=C=S | -2.80 ± 0.09 | 0.68 ± 0.09 |

* * *

C/C(F)=N/N.C=NC12C=C1C2

| product | reaction energy (eV) | barrier (eV) |
|---|---|---|
| C=C(F)N(N)CNC12C=C1C2 | -0.39 ± 0.03 | 1.37 ± 0.03 |
| C=NC1=CC(C/C(F)=N/N)C1 | -3.02 ± 0.03 | 1.69 ± 0.04 |

* * *

CC(N)(C#CN)/C=C/CO

| product | reaction energy (eV) | barrier (eV) |
|---|---|---|
| C[C@@]1(N)C(=C=N)[C@H]1CCO | +0.08 ± 0.03 | 2.21 ± 0.03 |
| C[C@@]1(N)/C(=C\N)[C@@H]1/C=C\O | -0.22 ± 0.03 | 2.25 ± 0.03 |
| C#CN.CC(=N)/C=C/CO | +0.68 ± 0.03 | 2.97 ± 0.03 |
| CC(N)(C#CN)CCC=O | -0.54 ± 0.03 | 3.16 ± 0.03 |
| CC1(/C=C/CO)N/C1=C/N | +0.16 ± 0.03 | 3.43 ± 0.03 |
| C#CN.C/C(N)=C\C=C\O | +0.60 ± 0.03 | 3.47 ± 0.03 |
| C[C@@]1(C#CN)N[C@@H]1CCO | +0.34 ± 0.03 | 3.48 ± 0.03 |